Calculated reactions and barriers (gas phase, electronic energies; relative to separate molecules; machine-learned potential)

reactant: O[CH:2]=[CH2:1].[BrH:3]
product: O[CH:2]([CH3:1])[Br:3]
bonds: broken Br3–H4; formed C1–H4, C2–Br3
reaction energy: -22.1 ± 0.3 kcal/mol
barrier: 20.2 ± 0.3 kcal/mol

reactant: O[CH:2]=[CH2:1].[BrH:3]
product: O[CH2:2][CH2:1][Br:3]
bonds: broken Br3–H4; formed C1–Br3, C2–H4
reaction energy: -17.8 ± 0.3 kcal/mol
barrier: 44.4 ± 0.3 kcal/mol

reactant: C[SH:3].O=C(O)C/[CH:1]=[CH:2]\O
product: C[S:3][CH:2](O)[CH2:1]CC(=O)O
bonds: broken S3–H4; formed C1–H4, C2–S3
reaction energy: -22.1 ± 0.6 kcal/mol
barrier: 48.3 ± 0.6 kcal/mol